Calculated relative energies of isomers, eV (electronic energies, gas phase; best shapes found)

C=C(C(=O)O)C1=C(F)N=CC1 < C=C1NC(F)=C1C(=C)C(=O)O < C=C(C(=O)O)[C@]12C[C@H]1N=C2F
0.00, 1.32 ± 0.03, 1.66 ± 0.03

[SiH3]CCOc1ccccc1 < [SiH3][C@H]1COC2=CCC=C[C@H]21 < C1=CC2C=C(C1)OCC[SiH2]2
0.00, 0.84 ± 0.03, 1.34 ± 0.03

C=C1CCCC12CCC2 < C#CCC/C=C/CCC < C#CCCCC1CCC1
0.00, 1.11 ± 0.02, 1.33 ± 0.02

COCCC(C)(O)N(C)C < CCC(O)(COC)N(C)C < COC[C@H](O)[C@@H](C)N(C)C
0.00, 0.11 ± 0.03, 0.27 ± 0.03

NC1C=C(F)C1=S < C/C(F)=C1/SC1=N < [NH2+]=C1CC(F)=C1[S-] < NC1=C(CF)C1=S < C=C(F)C([S-])=C=[NH2+] < NC1=CC(F)=C1S
0.00, 0.03 ± 0.02, 0.19 ± 0.02, 0.20 ± 0.02, 0.82 ± 0.02, 1.34 ± 0.02

O=C1CCCCCO1 < O=C1CCCC(O)C1 < C=CCCCC(=O)O < OC1(O)CC=CCC1 < OC1=CCCCCO1
0.00, 0.09 ± 0.01, 0.18 ± 0.01, 0.28 ± 0.01, 0.91 ± 0.01

C=C/C(C)=C/CC(=O)F < CC1=C[C@@H]2C[C@H]1O[C@H]2F < C=C[C@]1(C)C=C[C@H](F)O1 < C[C@@]12O[C@@H](F)[C@H]3C[C@@H]1[C@H]32 < C=C[C@@]1(C)O[C@H]1/C=C/F
0.00, 0.28 ± 0.03, 0.58 ± 0.03, 1.24 ± 0.03, 1.76 ± 0.03

CCNC(=N)CC < CC/N=C(\N)CC < C/C=C(/N)NCC < C/C=C(/[NH-])[NH2+]CC < C/C=C(/[NH3+])[N-]CC < C/[C-]=C(/[NH3+])NCC
0.00, 0.04 ± 0.02, 0.48 ± 0.02, 2.23 ± 0.02, 2.41 ± 0.02, 3.60 ± 0.02

C/C=C1\C[C@H]2S[C@H]2O1 < C=C1OC=CSC1C < C=CC(=C)OCC=S ≈ C/C=C1\CC(C=S)O1 < C#CC(C)S/C=C\O
0.00, 0.01 ± 0.02, 0.94 ± 0.03, 0.94 ± 0.03, 1.14 ± 0.03

C/C(C=O)=C(/C)C(C)CBP < CO[C@H]1C=C(C)[C@H](C)[C@@H]1BP < CO/C=C/[C@]1(C)B(P)C[C@H]1C < COC=C=C(C)C(C)CBP
0.00, 0.18 ± 0.03, 0.75 ± 0.03, 1.36 ± 0.03